Computed reactions, easiest found (gas phase, no zero-point energy; reactants and products apart; closed-shell steps only; from a machine-learned potential, ±0.8 kcal/mol)

C=CSC1NO1.FCC#CCl

| product | barrier (kcal/mol) | reaction energy (kcal/mol) | kind |
|---|---|---|---|
| FC=C=C(Cl)CCSC1NO1 | 28.0 | -31.7 | addition |
| C[C@H](S[C@@H]1NO1)C(Cl)=C=CF | 32.4 | -32.7 | addition |

CC(Cl)C#CCCNO

| product | barrier (kcal/mol) | reaction energy (kcal/mol) | kind |
|---|---|---|---|
| C=CC#CCCNO.Cl | 53.9 | 16.3 | loss of hydrogen chloride |
| CC=C=C=CCNO.Cl | 56.2 | 24.5 | loss of hydrogen chloride |
| CC(Cl)C#CCC=N.O | 62.7 | -23.6 | loss of water |

C/C=C(\O)CS.COc1nccnn1

| product | barrier (kcal/mol) | reaction energy (kcal/mol) | kind |
|---|---|---|---|
| CO[C@]12N=C[C@H](N=N1)[C@@H](C)[C@]2(O)CS | 25.4 | -9.9 | [4+2] cycloaddition |
| COC1=N[C@H]2C=NN1[C@@H](C)[C@]2(O)CS | 32.0 | -5.3 | [4+2] cycloaddition |